Calculated reactions (gas phase, no zero-point energy; closed-shell steps only; ±0.7 kcal/mol)

From C=C[C@H]1CC[C@H](B(O)O)C1
→ C=CC1CC=CC1.OBO: barrier 62.3 kcal/mol
→ C#C.OB(O)C1CCCC1: barrier 118.2 kcal/mol